Easiest calculated reactions found for CSC(=O)CC(N)=O, by partner (gas phase, electronic energies; reactants and products apart; closed-shell steps only; ±3 kJ/mol)

- hydrogen chloride → CSC(=O)CC(N)(O)Cl (barrier 47 kJ/mol, reaction energy 19 kJ/mol)
- vinyl alcohol → CSC(O)(CC=O)CC(N)=O (barrier 96 kJ/mol, reaction energy -60 kJ/mol)
- hydrazoic acid → CSC(=O)CC(N)(O)N=[N+]=[N-] (barrier 99 kJ/mol, reaction energy 11 kJ/mol)
- hydrogen fluoride → CSC(=O)CC(N)(O)F (barrier 114 kJ/mol, reaction energy 8 kJ/mol)
- hydrogen cyanide → CSC(=O)CC(=N)OC=N (barrier 129 kJ/mol, reaction energy 41 kJ/mol)
- methanethiol → CSC(=O)CC(N)(O)SC (barrier 131 kJ/mol, reaction energy 12 kJ/mol)
- hydroxylamine → CSC(O)(CC(N)=O)NO (barrier 138 kJ/mol, reaction energy -19 kJ/mol)
- nitrone → C=NC.CSOC(=O)CC(N)=O (barrier 152 kJ/mol, reaction energy -89 kJ/mol)
- hydrazine → CSC(=O)CC(N)(O)NN (barrier 169 kJ/mol, reaction energy -4 kJ/mol)
- phenol → CSC(=O)C[C@@](N)(O)[C@@H]1C=CC=CC1=O (barrier 177 kJ/mol, reaction energy 75 kJ/mol)
- furan → CSC(=O)/C=C(\N)OC1CC=CO1 (barrier 188 kJ/mol, reaction energy 36 kJ/mol)